Calculated reaction path (electronic energies, gas phase; ±3 kJ/mol)

C=CCC(=O)OC(C)=O.O=[N+]=O → C=CCC#[O+].CC(=O)O[N+](=O)[O-]

20
reactant, positions in Å
C 0.1 -0.8 -1.5
C 0.1 0.1 -0.3
O 0.9 1.0 -0.1
O -1.0 -0.3 0.5
C -1.3 0.3 1.7
O -0.6 1.2 2.2
C -2.5 -0.3 2.3
C 1.2 -0.5 -2.5
C 2.1 -1.5 -2.8
H -0.9 -0.6 -2.0
H 0.0 -1.8 -1.2
H -3.3 -0.2 1.6
H -2.3 -1.3 2.5
H -2.7 0.2 3.2
H 1.3 0.5 -2.9
H 2.9 -1.3 -3.5
H 2.0 -2.5 -2.4
O 2.0 1.8 2.2
N 1.4 2.5 1.7
O 0.8 3.3 1.2

20
transition state, 84 kJ/mol above the reactant
C 0.3 -0.6 -1.6
C 0.6 0.4 -0.5
O 1.4 1.2 -0.2
O -0.7 0.0 0.6
C -1.2 0.4 1.7
O -0.8 1.3 2.5
C -2.4 -0.4 2.2
C 1.3 -0.5 -2.7
C 2.0 -1.6 -3.0
H -0.8 -0.3 -1.9
H 0.2 -1.6 -1.1
H -3.2 -0.3 1.5
H -2.2 -1.4 2.3
H -2.8 0.1 3.2
H 1.3 0.4 -3.3
H 2.7 -1.5 -3.8
H 2.0 -2.5 -2.4
O 1.5 1.7 2.6
N 0.6 2.2 2.1
O 0.3 3.1 1.6

20
product, 60 kJ/mol relative to the reactant
C 0.5 -0.3 -1.6
C 1.2 0.6 -0.8
O 1.8 1.4 -0.2
O -0.7 0.2 0.8
C -1.3 0.3 1.8
O -1.0 1.2 2.8
C -2.5 -0.5 2.2
C 1.3 -0.5 -2.9
C 2.1 -1.6 -3.1
H -0.5 0.0 -1.8
H 0.5 -1.3 -1.0
H -3.3 -0.4 1.4
H -2.2 -1.5 2.3
H -3.0 -0.2 3.1
H 1.3 0.3 -3.6
H 2.6 -1.7 -4.1
H 2.1 -2.4 -2.4
O 1.2 1.5 2.8
N 0.2 2.0 2.4
O -0.0 2.9 1.8

Bond lengths, start to saddle to product (Å; atoms in order): C2–O4 1.38, 1.81, 2.49; O6–N19 2.43, 1.69, 1.52


C/C=C(\C#CO)CCl → C=CC(=C=CO)CCl ([1,5] hydrogen shift)

15
reactant, positions in Å
C 0.8 -2.1 0.4
C 0.8 -0.6 0.9
C 0.2 0.4 0.3
C -0.5 0.2 -0.9
C -1.2 0.2 -1.9
O -1.9 0.0 -3.0
C 0.3 1.8 0.9
Cl -1.3 2.4 1.4
H 0.2 -2.2 -0.5
H 0.4 -2.7 1.2
H 1.8 -2.4 0.2
H 1.3 -0.4 1.8
H -2.5 0.8 -3.1
H 0.6 2.5 0.1
H 0.9 1.8 1.7

15
transition state, 184 kJ/mol above the reactant
C 0.4 -1.8 0.2
C 0.6 -0.5 0.9
C 0.1 0.7 0.4
C -0.6 0.6 -0.9
C -0.6 -0.4 -1.6
O -1.3 -1.1 -2.5
C 0.4 2.0 1.0
Cl -0.9 2.6 2.0
H 0.4 -1.2 -1.1
H -0.6 -2.1 0.1
H 1.1 -2.5 0.4
H 1.4 -0.4 1.6
H -2.2 -0.7 -2.5
H 0.6 2.7 0.2
H 1.3 1.9 1.6

15
product, -15 kJ/mol relative to the reactant
C 0.2 -2.0 1.1
C 0.5 -0.7 1.3
C 0.3 0.3 0.3
C -0.0 0.1 -1.0
C -0.3 -0.2 -2.2
O -1.5 -0.3 -2.8
C 0.5 1.8 0.7
Cl -0.7 2.2 1.9
H 0.5 -0.4 -3.0
H -0.2 -2.4 0.2
H 0.3 -2.7 1.9
H 0.8 -0.3 2.2
H -2.2 -0.2 -2.1
H 0.4 2.5 -0.1
H 1.5 1.9 1.2

Changing bonds at start, saddle and product (Å; atoms numbered as listed): C1–H9 1.09, 1.45, 4.43; C5–H9 3.10, 1.32, 1.08